Computed reactions, easiest found (gas phase, no zero-point energy; relative to separate molecules; machine-learned potential, ±0.7 kcal/mol)

reaction, barrier, reaction energy (kcal/mol)
COC(=O)OCCc1ccccc1.O=CO -> COC(O)(OC=O)OCCc1ccccc1 | 18 | 9